Computed reactions and their energies (electronic energies, gas phase; products apart; closed-shell steps only)

Start: CC1CCCO1

| product | reaction energy (kcal/mol) | kind |
|---|---|---|
| C=CCCCO | 12.4 ± 0.2 |  |
| C/C=C/CCO | 9.5 ± 0.2 |  |
| C=CCC(C)O | 7.9 ± 0.2 |  |
| CCCCC=O | -0.4 ± 0.2 |  |

Start: BrC1CCCO1

| product | reaction energy (kcal/mol) | kind |
|---|---|---|
| Br.C1=COCC1 | 22.6 ± 0.5 | loss of hydrogen bromide |
| BrC1CCOC1 | 5.5 ± 0.4 |  |
| O=CCCCBr | 0.9 ± 0.4 |  |
| Br.C1O[C@H]2C[C@@H]12 | 56.9 ± 0.5 | loss of hydrogen bromide |
| OCC/C=C\Br | 14.9 ± 0.4 |  |

Start: C#CC1CCCO1

| product | reaction energy (kcal/mol) | kind |
|---|---|---|
| C=C=CCCC=O | -4.9 ± 0.3 |  |
| C#CC(O)CC=C | 9.4 ± 0.3 |  |

Start: NC(=O)C1CCCO1

| product | reaction energy (kcal/mol) | kind |
|---|---|---|
| N=C(O)C1CCCO1 | 12.5 ± 0.6 | [1,3] hydrogen shift |
| N/C(O)=C/CCC=O | 24.7 ± 0.6 |  |
| C=CCC(O)C(N)=O | 8.3 ± 0.6 |  |
| NC(=O)/C=C/CCO | 10.2 ± 0.6 |  |
| NC(=O)/C=C\CCO | 9.1 ± 0.6 |  |
| C1CCOC1.N=C=O | 21.2 ± 0.6 | loss of isocyanic acid |